Loss of ethane: 6 computed examples (electronic energies, gas phase; closed-shell steps only)

(barrier; kJ/mol)
C=C(CC)C(C)OCC>>C=C(CC)C(C)=O.CC  370 ± 2
CCC(O)CCC#CO>>CC.O=CCCC#CO  378 ± 2
CCOCN(C#N)CC>>CC.CCN(C#N)C=O  359 ± 3
CC[Si](O)(O)C(C)C>>CC.CC(C)=[Si](O)O  407 ± 2
CCC(=N)C(=O)CO>>CC.N#CC(=O)CO  469 ± 9
CCC(S)(COC)B(C)OC>>CC.COCC(=S)B(C)OC  353 ± 3